Easiest reactions found, calculated (gas phase, electronic energies; reactants and products apart; closed-shell steps only)

reaction, barrier, reaction energy (kcal/mol)
CN.COC(=O)C#N >> CNC(=O)OC.[C-]#[NH+]  28 ± 1  -1 ± 1
CN.COC(=O)C#N >> CNC(O)(C#N)OC  32 ± 1  -4 ± 1
CN.COC(=O)C#N >> CNC(=N)C(=O)OC  46 ± 1  -26 ± 1
CN.COC(=O)C#N >> CNC(=O)C(=N)CO  67 ± 1  -25 ± 1
CN.COC(=O)C#N >> CNN=C=C(O)OC  70 ± 1  49 ± 1
B.N#Cc1ccc(F)cc1 >> BC1C=C(C#N)CC=C1F  39 ± 1  -1 ± 1
C#[N+][O-].C=CCC#N >> N#CCC1CC=NO1  11 ± 1  -47 ± 1
C#[N+][O-].C=CCC#N >> C=CCc1ncno1  15 ± 1  -53 ± 1
C#[N+][O-].C=CCC#N >> C=[N+]([O-])C/C=C/C#N  38 ± 1  -20 ± 1
C#[N+][O-].C=CCC#N >> C=CCC#N.[C-]#[N+]O  49 ± 1  15 ± 1
C#[N+][O-].C=CCC#N >> C#N.N#CCC1CO1  56 ± 1  -37 ± 1
CC1=NCC(Cl)=NC1C >> C=C(Cl)/N=C\C.CC#N  62 ± 1  28 ± 1
CC1=NCC(Cl)=NC1C >> C.Cc1cnc(Cl)cn1  65 ± 1  -2 ± 1
CC1=NCC(Cl)=NC1C >> CC1=N[C@@]2(Cl)CN2[C@H]1C  65 ± 1  20 ± 1
CC1=NCC(Cl)=NC1C >> CC1=NC=C=NC1C.Cl  67 ± 1  64 ± 1
CC1=NCC(Cl)=NC1C >> C=C1NCC(Cl)=NC1C  68 ± 1  9 ± 1
CC1=NCC(Cl)=NC1C >> CC1=NCC(Cl)=[NH+][C-]1C  69 ± 1  27 ± 1
CC1=NCC(Cl)=NC1C >> C[C@@H]1N2[C@H](Cl)C=N[C@]12C  70 ± 1  23 ± 1
B[C@@H](C)O[C@H](C)O >> BC(C)O.CC=O  45 ± 1  14 ± 1
B[C@@H](C)O[C@H](C)O >> BC(C)OC=C.O  66 ± 1  19 ± 1
CC/C(C)=C(/O)OC=O >> CCC(C)=C=O.O=CO  22 ± 1  11 ± 1
CC/C(C)=C(/O)OC=O >> CCC(C)(C=O)C(=O)O  45 ± 1  -17 ± 1
CC/C(C)=C(/O)OC=O >> CCC(C)=C(O)O.[C-]#[O+]  64 ± 1  8 ± 1
CC/C(C)=C(/O)OC=O >> CCC(C)C(=O)OC=O  64 ± 1  -18 ± 1
C=C(C)C(F)CN(N)CC >> C=C(C)/C=C/N(N)CC.F  62 ± 1  4 ± 1
C=C(C)C(F)CN(N)CC >> C=C(C)C(F)/C=N/CC.N  67 ± 1  -12 ± 1
C=C=C(N)NN1CS1 >> C=C=C(N)/N=N/CS  21 ± 2  -19 ± 1